Calculated relative energies of isomers, kJ/mol (electronic energies, gas phase; best shapes found)

CN/C([SiH3])=C/Oc1ccccc1 < C/N=C(\[SiH3])COc1ccccc1 < C=N[C@@]1([SiH3])CO[C@@H]2C=CC=C[C@H]21
0, 2 ± 4, 114 ± 4

---

CNC(=O)CO < C/N=C(/O)CO < CN/C(O)=C/O
0, 71 ± 2, 110 ± 2

---

C/N=C(/CC(F)F)c1ccncc1 < CN/C(=C\C(F)F)c1ccncc1 < C=[NH+][C-](CC(F)F)c1ccncc1 < C=N/C(CC(F)F)=C1/C=CN=CC1
0, 11 ± 4, 99 ± 4, 118 ± 4

---

C/N=C(\Cl)CF < CN/C(Cl)=C/F < CN1CC1(F)Cl
0, 46 ± 2, 81 ± 2

---

CCN=C=[NH+]COC < COC/[NH+]=C/N1CC1 < C=[O+]C[NH2+]/[C-]=N/CC
0, 21 ± 2, 328 ± 9

---

C=CN(C)[Si](C)(C)C < CC1C[Si](C)(C)N1C < C/N=C/C[Si](C)(C)C < CN/C=C\[Si](C)(C)C
0, 21 ± 2, 42 ± 2, 62 ± 2